Computed reactions and their energies (gas phase, no zero-point energy; reactants and products apart; closed-shell steps only; from a machine-learned potential)

{
 "reactant": "C=CO[Si@H](C)[C@H](C)OC",
 "reactions_kj_mol": [
  {
   "product": "C=CO[Si](C)(CC)OC",
   "reaction_energy": -201,
   "error": 3
  }
 ]
}

* * *

{
 "reactant": "CC(=N)CO.NC(=S)CCCl",
 "reactions_kj_mol": [
  {
   "product": "CC(N)(CO)S/C(N)=C\\CCl",
   "reaction_energy": -12,
   "error": 3,
   "type": "addition"
  }
 ]
}

* * *

{
 "reactant": "NC/C=C/S",
 "reactions_kj_mol": [
  {
   "product": "C=CC=S.N",
   "reaction_energy": 39,
   "error": 1,
   "type": "loss of ammonia"
  },
  {
   "product": "NCCC=S",
   "reaction_energy": -5,
   "error": 1,
   "type": "[1,3] hydrogen shift"
  },
  {
   "product": "N/C=C/CS",
   "reaction_energy": -21,
   "error": 1,
   "type": "[1,3] hydrogen shift"
  },
  {
   "product": "SCC1CN1",
   "reaction_energy": 39,
   "error": 1
  },
  {
   "product": "C=CS.C=N",
   "reaction_energy": 95,
   "error": 1
  }
 ]
}

* * *

{
 "reactant": "CO[C@](F)(SC)[C@H](C)O",
 "reactions_kj_mol": [
  {
   "product": "CO/C(SC)=C(/C)O.F",
   "reaction_energy": 46,
   "error": 3,
   "type": "loss of hydrogen fluoride"
  },
  {
   "product": "CO/C(F)=C(\\C)O.CS",
   "reaction_energy": 121,
   "error": 3,
   "type": "loss of methanethiol"
  },
  {
   "product": "COC(C)C(=O)SC.F",
   "reaction_energy": -14,
   "error": 3,
   "type": "loss of hydrogen fluoride"
  },
  {
   "product": "CF.CSC(=O)C(C)O",
   "reaction_energy": -3,
   "error": 3,
   "type": "loss of fluoromethane"
  },
  {
   "product": "C=CC(F)(OC)SC.O",
   "reaction_energy": 65,
   "error": 3,
   "type": "loss of water"
  }
 ]
}